Loss of methanol: 6 computed examples (gas phase, electronic energies; closed-shell steps only; from a machine-learned potential, ±0.6 kcal/mol)

(barrier; kcal/mol)
CC[C@](C)(OC)[C@@H]1C[SiH2]1 → C=C(CC)C1C[SiH2]1.CO: 64.0
C=CC(C)OCCOC → C=COC(C)C=C.CO: 74.7
CO[C@](C)(F)[C@@H](C)[C@@H](C)O → C=C(F)[C@@H](C)[C@@H](C)O.CO: 78.2
CO/C(CN)=N/C(C)C → CC(C)N=C=CN.CO: 79.7
CO[C@H]1C=C(CO)[C@]1(C)N → CC1(N)C=C/C1=C\O.CO: 81.5
C=C(CCCCS)OC → C#CCCCCS.CO: 82.8